Loss of ethylene: 6 computed examples (electronic energies, gas phase; products apart; closed-shell steps only)

barrier, reaction energy in kcal/mol
CCC1(C)C=CCOC1(C)C>>C=C.CC1=CCCOC1(C)C  64.1 ± 0.4  22.9 ± 0.5
C=CO/C(=C\N)CCBr>>C=C.N=CC(=O)CCBr  67.3 ± 2.1  7.4 ± 0.6
CCOC#CONC>>C=C.CNOC=C=O  31.5 ± 0.6  -13.9 ± 0.6
C=C[Si](O)(CC)NC>>C=C.CC/[Si](O)=N/C  84.0 ± 2.1  50.5 ± 0.6
CCN1/C(=C/Cl)NCC1C>>C=C.CC1CN/C(=C\Cl)N1  78.7 ± 0.7  23.3 ± 0.7
C/C=C(\CC)N(C)CC>>C=C.CCC(CC)=NC  58.1 ± 0.7  16.1 ± 0.6